Lowest calculated barriers found (electronic energies, gas phase; relative to the pair in contact; products in contact)

reaction, barrier, reaction energy (kcal/mol)
CSC(=O)CN.[C-]#N >> CSC([O-])(C#N)CN  5.7 ± 0.6  -5.5 ± 0.6
CSC(=O)CN.[C-]#N >> C#N.CS/C([O-])=C/N  13.5 ± 0.6  3.7 ± 0.6
CSC(=O)CN.[C-]#N >> CC#N.NCC(=O)[S-]  63.6 ± 0.6  -27.1 ± 0.6
CSC(=O)COC(C)=O.[C-]#N >> CSC([O-])(C#N)COC(C)=O  7.1 ± 0.8  -5.5 ± 0.8
CSC(=O)COC(C)=O.[C-]#N >> CSC(=O)COC(C)([O-])C#N  16.8 ± 0.8  3.4 ± 0.8
CSC(=O)COC(C)=O.[C-]#N >> C#N.C=C([O-])OCC(=O)SC  19.4 ± 0.8  9.2 ± 0.8
C=C(C)CC(=O)SC.[C-]#N >> C=C(C)CC([O-])(C#N)SC  8.0 ± 0.7  -3.9 ± 0.7
C=C(C)CC(=O)SC.[C-]#N >> CSC(=O)C[C-](C)CC#N  27.1 ± 0.7  19.3 ± 0.7
C=C(C)CC(=O)SC.[C-]#N >> C#N.C=C([CH2-])CC(=O)SC  28.3 ± 0.7  24.6 ± 0.7
C=C(C)CC(=O)SC.[C-]#N >> C=C(C[C-]=N)CC(=O)SC  47.4 ± 0.7  46.3 ± 0.7
C=C(C)CC(=O)SC.[C-]#N >> C=C(C)C[C-](OC#N)SC  59.1 ± 0.7  40.2 ± 0.7
CSC(=O)CCN.[C-]#N >> CSC([O-])(C#N)CCN  5.6 ± 0.6  -5.5 ± 0.6
CSC(=O)CCN.[C-]#N >> CC#N.NCCC(=O)[S-]  20.8 ± 0.6  -28.9 ± 0.6
CSC(=O)CCN.[C-]#N >> CSC(N)([O-])CCC#N  56.7 ± 0.7  -7.4 ± 0.6
CSC(=O)Cc1ccc(Cl)cc1.[C-]#N >> CSC([O-])(C#N)Cc1ccc(Cl)cc1  7.2 ± 1.0  -4.6 ± 1.0
CSC(=O)Cc1ccc(Cl)cc1.[C-]#N >> C#N.CS/C([O-])=C\c1ccc(Cl)cc1  9.5 ± 1.0  -1.3 ± 1.0
CSC(=O)Cc1ccc(Cl)cc1.[C-]#N >> CSC(=O)CC1=C[CH-]C(Cl)=CC1C#N  29.8 ± 1.0  19.0 ± 1.0
CSC(=O)Cc1ccc(Cl)cc1.[C-]#N >> CSC(=O)CC1(C#N)C=C[C-](Cl)C=C1  31.3 ± 1.0  22.5 ± 1.0
CSC(=O)Cc1ccc(Cl)cc1.[C-]#N >> CC#N.O=C([S-])Cc1ccc(Cl)cc1  63.9 ± 1.0  -27.6 ± 1.0
CSC(=O)Cc1ccccc1.[C-]#N >> CSC([O-])(C#N)Cc1ccccc1  8.3 ± 0.9  -4.0 ± 0.9
CSC(=O)Cc1ccccc1.[C-]#N >> CSC(=O)CC1(C#N)C=C[CH-]C=C1  33.8 ± 0.9  25.8 ± 0.9
CSC(=O)Cc1ccccc1.[C-]#N >> CSC(=O)C[C-]1C=CC(C#N)C=C1  35.9 ± 0.9  25.1 ± 0.9
CSC(=O)Cc1ccccc1.[C-]#N >> CC#N.O=C([S-])Cc1ccccc1  63.5 ± 0.9  -27.3 ± 0.9
CSC(=O)CBr.[C-]#N >> CSC([O-])(C#N)CBr  3.5 ± 0.6  -7.5 ± 0.6
CSC(=O)CBr.[C-]#N >> CSC(=O)CC#N.[Br-]  4.9 ± 0.7  -41.7 ± 0.6
CSC(=O)CBr.[C-]#N >> C#N.CS/C([O-])=C/Br  7.4 ± 0.6  -0.1 ± 0.6
CSC(=O)CBr.[C-]#N >> C=C([O-])SC.N#CBr  47.4 ± 2.2  39.8 ± 2.1
CCCC(=O)SC.[C-]#N >> CCCC([O-])(C#N)SC  6.5 ± 0.6  -3.8 ± 0.6
CCCC(=O)SC.[C-]#N >> C#N.CC/C=C(\[O-])SC  11.7 ± 0.6  1.5 ± 0.6
CCCC(=O)SC.[C-]#N >> CC#N.CCCC(=O)[S-]  21.9 ± 0.6  -27.0 ± 0.6
CSC(=O)CC1CC1.[C-]#N >> CSC([O-])(C#N)CC1CC1  8.2 ± 0.7  -3.0 ± 0.7
CSC(=O)CC1CC1.[C-]#N >> C#N.CS/C([O-])=C\C1CC1  12.3 ± 0.7  2.3 ± 0.7
CSC(=O)CC1CC1.[C-]#N >> C#N.CS/C([O-])=C/C1CC1  12.5 ± 0.7  6.3 ± 0.7
CSC(=O)CC1CC1.[C-]#N >> CSC(=O)C[CH-]CCC#N  45.9 ± 0.7  14.1 ± 0.7
CSC(=O)CC1CC1.[C-]#N >> [CH2-]CC(C#N)CC(=O)SC  46.8 ± 0.7  20.8 ± 0.7
CSC(=O)CC1CC1.[C-]#N >> CS[C-](CC1CC1)OC#N  60.1 ± 0.7  40.2 ± 0.7
CSC(=O)CC1CC1.[C-]#N >> CC#N.O=C([S-])CC1CC1  63.9 ± 0.7  -26.0 ± 0.7
CSC(=O)CN(C)C.[CH2-]C#N >> CSC([O-])(CC#N)CN(C)C  1.7 ± 0.8  -23.8 ± 0.8
CSC(=O)CN(C)C.[CH2-]C#N >> CC#N.CS/C([O-])=C/N(C)C  3.6 ± 0.8  -18.6 ± 0.8
CSC(=O)CN(C)C.[CH2-]C#N >> C=C=N.CS/C([O-])=C/N(C)C  16.4 ± 0.8  12.9 ± 0.8
CSC(=O)CN(C)C.[CH2-]C#N >> CC#N.CSC1([O-])CN(C)C1  30.5 ± 0.8  -2.5 ± 0.8
CSC(=O)CN(C)C.[CH2-]C#N >> CS[C-](CN(C)C)OCC#N  38.9 ± 0.8  24.1 ± 0.8
CSC(=O)CN(C)C.[CH2-]C#N >> CCC#N.CN(C)CC(=O)[S-]  50.4 ± 0.8  -43.0 ± 0.8
CSC(=O)CCl.[CH2-]C#N >> CC#N.CS/C([O-])=C/Cl  2.6 ± 0.6  -21.2 ± 0.6
CSC(=O)CCl.[CH2-]C#N >> CSC([O-])(CCl)CC#N  4.6 ± 0.6  -25.6 ± 0.7
CSC(=O)CCl.[CH2-]C#N >> CC#N.[CH2-]SC(=O)CCl  15.9 ± 0.7  8.3 ± 0.7
C#CCCC(=O)SC.[CH2-]C#N >> C#CCCC([O-])(CC#N)SC  1.4 ± 0.8  -24.4 ± 0.8
C#CCCC(=O)SC.[CH2-]C#N >> C#CCCC(=O)[S-].CCC#N  18.5 ± 0.8  -44.4 ± 0.8